[R]C1C=C(CC(=O)O)C1 (ring opening): computed barriers for 5 substituents R (electronic energies, gas phase; lowest routes found; machine-learned potential)

R = chloromethyl: O=C(O)CC1=CC(CCl)C1 → C=C(/C=C/CCl)CC(=O)O

R,barrier / eV,reaction energy / eV
chloromethyl,1.61 ± 0.03,-0.34 ± 0.03
vinyl,1.31 ± 0.02,-0.59 ± 0.02
allyl,1.59 ± 0.02,-0.40 ± 0.02
H,1.59 ± 0.02,-0.41 ± 0.01
cyclopropyl,1.44 ± 0.02,-0.41 ± 0.02